Calculated reaction path (gas phase, no zero-point energy; from a machine-learned potential, ±0.4 kcal/mol)

CC1=NNC1N → C/C(=C\N)N=N (ring opening)

Reactant (Å):
C 1.93 -0.18 0.10
C 0.56 0.33 0.34
N 0.19 1.50 0.74
N -1.22 1.21 0.49
C -0.82 -0.22 0.18
N -1.20 -0.80 -1.06
H 2.66 0.59 0.37
H 2.07 -0.44 -0.95
H 2.12 -1.08 0.69
H -1.75 1.32 1.35
H -1.09 -0.89 1.00
H -2.15 -1.14 -1.04
H -1.13 -0.11 -1.80

Transition state (Å), 20.5 kcal/mol above it:
C 1.80 -0.03 -0.12
C 0.44 0.35 0.33
N 0.11 1.48 0.92
N -1.21 1.57 0.65
C -0.79 -0.38 0.20
N -1.05 -1.21 -0.85
H 2.53 0.58 0.42
H 1.94 0.15 -1.19
H 2.01 -1.08 0.07
H -1.67 2.00 1.47
H -1.33 -0.61 1.11
H -1.87 -1.79 -0.82
H -0.75 -0.93 -1.76

Product (Å), at -3.5 kcal/mol:
C 1.53 0.16 -0.32
C 0.16 0.33 0.24
N -0.01 1.45 1.09
N -1.19 1.80 1.30
C -0.83 -0.56 0.05
N -0.71 -1.71 -0.69
H 2.24 0.76 0.25
H 1.59 0.48 -1.37
H 1.86 -0.89 -0.27
H -1.14 2.58 1.96
H -1.78 -0.41 0.55
H -1.56 -2.17 -0.95
H -0.01 -1.72 -1.41

Bond lengths, start to saddle to product (Å; atoms in order): N4–C5 1.51, 2.05, 2.69


N=C(CN)ON → NCC(=O)NN ([1,3] shift of a group)

Reactant (Å):
N -1.32 -0.03 -0.48
C -0.28 -0.09 0.23
C 1.16 0.08 -0.21
N 1.21 0.58 -1.58
O -0.31 -0.32 1.56
N -1.64 -0.49 2.09
H -1.04 0.15 -1.44
H 1.63 -0.90 -0.17
H 1.66 0.70 0.53
H 2.10 0.36 -2.00
H 1.10 1.58 -1.59
H -2.25 -0.23 1.32
H -1.73 -1.50 2.16

Transition state (Å), 50.9 kcal/mol above it:
N -1.12 0.05 -0.28
C -0.06 -0.15 0.43
C 1.33 -0.03 -0.19
N 1.30 0.64 -1.48
O -0.11 -0.47 1.64
N -2.30 -0.26 1.61
H -1.00 0.31 -1.26
H 1.69 -1.05 -0.33
H 1.96 0.45 0.56
H 2.16 0.48 -1.97
H 1.21 1.64 -1.35
H -2.80 -0.70 0.84
H -1.98 -1.03 2.20

Product (Å), at -29.7 kcal/mol:
N -1.06 0.11 0.06
C 0.03 -0.44 0.64
C 1.34 -0.21 -0.09
N 1.22 0.75 -1.19
O -0.02 -1.09 1.67
N -2.35 -0.18 0.52
H -0.97 0.45 -0.89
H 1.63 -1.18 -0.50
H 2.08 0.05 0.67
H 1.97 0.63 -1.85
H 1.27 1.69 -0.84
H -2.32 -1.12 0.90
H -2.53 0.43 1.32

Changing bonds at start, saddle and product (Å; atoms numbered as listed): O5–N6 1.44, 2.20, 2.75; N1–N6 2.63, 2.25, 1.40